[1,3] hydrogen shift, calculated (gas phase, no zero-point energy; closed-shell steps only; ±0.8 kcal/mol)

reaction energy in kcal/mol
CS(=O)c1ccc(CCl)cc1>>[CH2-][S+](O)c1ccc(CCl)cc1  29.3
O=CCC(=O)/N=C/CO>>O=C(/C=C/O)/N=C/CO  2.9
C=NC(=O)C[N+](=O)[O-]>>C=NC(=O)/C=[N+](/[O-])O  4.5
CC(=O)O/C=N/C(=O)CCN>>C=C(O)O/C=N/C(=O)CCN  17.5
CC(=O)CC(=O)/N=C\CC#N>>C=C(O)CC(=O)/N=C\CC#N  11.7
C=NC(=O)CC(C)C>>C=N/C(O)=C/C(C)C  14.2
CC(=O)N/C=N/C(=O)CC(N)=O>>CC(=O)/N=C/NC(=O)CC(N)=O  -1.9
[BH3-]O/C(CC(F)F)=[O+]\C>>[BH3-][OH+]/C(=C\C(F)F)OC  31.6
CC(=O)CC(=O)/N=C/C(N)=O>>C/C(O)=C\C(=O)/N=C/C(N)=O  5.0
CCC(N)(O)C(=O)NC>>CCC(N)(O)/C(O)=N\C  21.7
C#CCCC(=O)/N=C/Br>>C#CC/C=C(O)\N=C\Br  13.9
CC(=O)[NH+]1CC1CC#N>>C/C(O)=[N+]1\CC1CC#N  0.1
CS(=O)(=O)/C=N/C(=O)CB(O)O>>CS(=O)(=O)/C=[NH+]/C(=O)C=[B-](O)O  21.8
CS(=O)(=O)CC(=O)/N=C\C#N>>C=S(=O)(O)CC(=O)/N=C\C#N  47.6
CP(C)(=O)c1ccc(C(=O)O)cc1>>C=P(C)(O)c1ccc(C(=O)O)cc1  36.2